Easiest reactions found, calculated (gas phase, no zero-point energy; reactants and products apart; closed-shell steps only; from a machine-learned potential)

CC(CF)C1(O)CCC1

| product | barrier (kJ/mol) | reaction energy (kJ/mol) |
|---|---|---|
| C=C(C)C1(O)CCC1.F | 268 ± 3 | +52 ± 3 |
| CC(CF)=C1CCC1.O | 302 ± 3 | +65 ± 3 |
| CCCC(=O)C(C)CF | 307 ± 3 | -68 ± 3 |
| CC(CF)C1=CCC1.O | 309 ± 3 | +78 ± 3 |
| CCCF.O=C1CCC1 | 383 ± 3 | +48 ± 3 |


FC1=NC#CCC#C1

| product | barrier (kJ/mol) | reaction energy (kJ/mol) |
|---|---|---|
| N#CC1=C(C#CF)C1 | 126 ± 2 | -46 ± 3 |
| FC1=C=C=CC=C=N1 | 306 ± 3 | +80 ± 9 |
| FC1C#CC=C=C=N1 | 399 ± 2 | +25 ± 2 |


C=C(C)COCON

| product | barrier (kJ/mol) | reaction energy (kJ/mol) |
|---|---|---|
| C=C(C)C.NOC=O | 198 ± 3 | -49 ± 2 |
| CC1CNOCOC1 | 256 ± 2 | -65 ± 2 |
| C=C(C)C=O.CON | 325 ± 2 | +27 ± 2 |
| C=C(C)CON.C=O | 352 ± 2 | +68 ± 2 |
| C=C(C)COC[NH2+][O-] | 465 ± 2 | +75 ± 2 |


CN1N=CC2=C1C2F.O/N=C\CSS

| product | barrier (kJ/mol) | reaction energy (kJ/mol) |
|---|---|---|
| CN1N=C[C@@H]2[C@H](F)[C@@]21N(O)/C=C/SS | 104 ± 4 | -155 ± 4 |


C=CC(=S)C=C.N=CC(=O)O

| product | barrier (kJ/mol) | reaction energy (kJ/mol) |
|---|---|---|
| C=C/C(S)=C/C/N=C/C(=O)O | 64 ± 3 | -68 ± 3 |
| C=CC1=CCC(O)(C=N)OS1 | 133 ± 3 | -8 ± 3 |
| C=C[C-]1C(C)[S+]1OC(=O)C=N | 201 ± 3 | +130 ± 3 |
| C=CC(=S)C(C)OC(=O)C=N | 205 ± 3 | -60 ± 3 |


C=C=NON(F)S

| product | barrier (kJ/mol) | reaction energy (kJ/mol) |
|---|---|---|
| N#CCON(F)S | 39 ± 2 | -219 ± 2 |


C=C(O)C(F)(S)NC

| product | barrier (kJ/mol) | reaction energy (kJ/mol) |
|---|---|---|
| C=C(O)C(=S)NC.F | 77 ± 2 | -41 ± 2 |
| C=C(O)C(F)([S-])[NH2+]C | 117 ± 2 | +46 ± 2 |
| C=C(O)/C(F)=N/C.S | 152 ± 3 | +25 ± 2 |
| CN[C@@]1(F)S[C@]1(C)O | 172 ± 2 | -14 ± 2 |
| C=C(O)/C(S)=N\C.F | 173 ± 2 | +44 ± 2 |
| C/C(O)=C(\F)S.C=N | 279 ± 3 | +88 ± 2 |


C=NC(F)Cl.CC1=C(C)OC1

| product | barrier (kJ/mol) | reaction energy (kJ/mol) |
|---|---|---|
| C[C@@H]1OC[C@@]1(C)C/N=C(/F)Cl | 86 ± 3 | -133 ± 3 |
| C=C1OCC1(C)C/N=C\F.Cl | 108 ± 3 | -75 ± 3 |
| C=C1OC[C@@]1(C)N(C)[C@H](F)Cl | 165 ± 3 | -84 ± 3 |
| C=C1CO[C@@]1(C)N(C)[C@@H](F)Cl | 166 ± 3 | -85 ± 3 |